Reactions found by calculation (gas phase, no zero-point energy; reactants and products apart; closed-shell steps only)

C1S[B:4]2[C:2]([NH2:1])=[CH:3]C1C[C:5]2=[S:6] → C1S[B-:4]2([C:2]#[NH+:1])[CH:3]3C1C[C:5]32[SH:6] (rearrangement): broken N1–H7, C2–C3; formed C3–B4, C3–C5, S6–H7; reaction energy +10.8 ± 0.7 kcal/mol, Ea = 55.7 ± 0.7 kcal/mol

NC1=CC2CSB1C(=[S:1])[CH2:2]2 → NC1=CC2CSB1C([SH:1])=[CH:2]2 ([1,3] hydrogen shift): broken C2–H3; formed S1–H3; reaction energy +7.0 ± 0.7 kcal/mol, Ea = 62.7 ± 0.7 kcal/mol

S=C1CC2CSB1C([NH2:1])=[CH:2]2 → S=C1CC2CSB1C(=[NH:1])[CH2:2]2 ([1,3] hydrogen shift): broken N1–H3; formed C2–H3; reaction energy -1.6 ± 0.7 kcal/mol, Ea = 63.5 ± 0.7 kcal/mol

NC1=[CH:1]C2CC(=S)B1S[CH2:2]2 → NC1=[B-]2[S+]=[CH:2]C(CC2=S)[CH2:1]1 (hydrogen shift): broken C2–H3; formed C1–H3; reaction energy +38.9 ± 2.1 kcal/mol, Ea = 69.2 ± 2.1 kcal/mol

CC1OCOC(=[S:2])[NH:1]1 → CC1OCOC([SH:2])=[N:1]1 ([1,3] hydrogen shift): broken N1–H3; formed S2–H3; reaction energy +5.8 ± 0.6 kcal/mol, Ea = 35.1 ± 0.6 kcal/mol

C[CH:1]1[NH:2]C(=S)OC[O:3]1 → C/[CH:1]=[N:2]/C(=S)OC[OH:3] (rearrangement): broken C1–O3, N2–H4; formed O3–H4; reaction energy +12.8 ± 0.6 kcal/mol, Ea = 70.3 ± 0.6 kcal/mol

CC1N[C:1](=S)[O:2][CH2:3]O1 → CC(N[CH:1]=S)O[CH:3]=[O:2] (rearrangement): broken C1–O2, C3–H4; formed C1–H4; reaction energy -7.4 ± 0.6 kcal/mol, Ea = 76.0 ± 0.6 kcal/mol

CC(C=C=O)=[NH:3].CNO[C:1]1=C[NH:2]1 → CNO[C:1]1(/[N:3]=C(\C)C=C=O)[CH-][NH2+:2]1 (addition): broken N3–H4; formed C1–N3, N2–H4; reaction energy -18.8 ± 0.8 kcal/mol, Ea = 43.3 ± 0.9 kcal/mol

N[C:4]#C[O:3][CH:2](Br)[CH3:1] → Br[CH:2]=[CH2:1].N[CH:4]=C=[O:3] (fragmentation): broken C1–H5, C2–O3; formed C4–H5; reaction energy -7.2 ± 0.5 kcal/mol, Ea = 36.4 ± 0.5 kcal/mol

NC#CO[CH:2]([CH3:1])[Br:3] → NC#CO[CH:2]=[CH2:1].[BrH:3] (loss of hydrogen bromide): broken C1–H4, C2–Br3; formed Br3–H4; reaction energy +22.1 ± 0.5 kcal/mol, Ea = 48.0 ± 0.5 kcal/mol